Loss of propene, calculated barrier (gas phase, electronic energies; closed-shell steps only; ±0.6 kcal/mol)

(barrier; kcal/mol)
- COC(C)(CP)[SiH2]CC(C)C → C=CC.COC(C)(CP)[SiH2]C: 108.4
- CC(C)N(C)CC[SiH3] → C=CC.CNCC[SiH3]: 70.0
- CC1=NC1C(C)C → C=CC.CC1=CN1: 72.9
- CCCC(Br)(SS)C1=C(C)C1 → C=CC.CC1C/C1=C(/Br)SS: 58.5
- C=CC[C@@H](O)[C@H](C)P → C=CC.CC(P)C=O: 45.2
- CNC(F)(C=O)C(C)C → C=CC.CN/C(F)=C/O: 63.5